Reactions found by calculation (gas phase, no zero-point energy; products apart; closed-shell steps only; from a machine-learned potential)

C[CH:1]1C(Cl)=C[O:3][C:2]1=S → C/[C:1](=C(\Cl)C=[O:3])[CH:2]=S (rearrangement): broken C1–H4, C2–O3; formed C2–H4; ΔE +41 ± 3 kJ/mol, Ea = 188 ± 2 kJ/mol

C[CH:1]1[C:2](=S)[O:3]C=[C:4]1Cl → C[C:1](=[C:2]=S)[CH:4](Cl)C=[O:3] (rearrangement): broken C1–H5, C2–O3; formed C4–H5; ΔE +65 ± 2 kJ/mol, Ea = 236 ± 2 kJ/mol

S=[C:3]1[CH:2]([CH3:1])C(Cl)=C[O:4]1 → S=[C:3]([CH3:1])/[CH:2]=C(/Cl)C=[O:4] (rearrangement): broken C1–C2, C3–O4; formed C1–C3; ΔE +48 ± 2 kJ/mol, Ea = 241 ± 2 kJ/mol

C[CH2:1][C@H:2]([C@H](S)CF)[F:3] → C/[CH:1]=[CH:2]/C(S)CF.[FH:3] (loss of hydrogen fluoride): broken C1–H4, C2–F3; formed F3–H4; ΔE +65 ± 2 kJ/mol, Ea = 248 ± 2 kJ/mol

CC[C@@H:1]([F:2])[C@H:3](S)CF → CC/[CH:1]=[C:3](/S)CF.[FH:2] (loss of hydrogen fluoride): broken C1–F2, C3–H4; formed F2–H4; ΔE +66 ± 2 kJ/mol, Ea = 258 ± 2 kJ/mol

CC[C@@H](F)[C@H:1](S)[CH2:2][F:3] → CCC(F)[C:1](S)=[CH2:2].[FH:3] (loss of hydrogen fluoride): broken C1–H4, C2–F3; formed F3–H4; ΔE +53 ± 2 kJ/mol, Ea = 269 ± 2 kJ/mol

CC[C@@H](F)[C@H:1]([SH:2])[CH2:3]F → CCC(F)/[CH:1]=[CH:3]/F.[SH2:2] (loss of hydrogen sulfide): broken C1–S2, C3–H4; formed S2–H4; ΔE +95 ± 2 kJ/mol, Ea = 328 ± 9 kJ/mol

CC[C@@H:1](F)[C@@H:2](CF)[SH:3] → CC/[C:1](F)=[CH:2]\CF.[SH2:3] (loss of hydrogen sulfide): broken C1–H4, C2–S3; formed S3–H4; ΔE +92 ± 2 kJ/mol, Ea = 334 ± 9 kJ/mol

CC[C@@H](F)[C@H:1]([SH:2])[CH2:3]F → CCC(F)[CH:1]=[S:2].F[CH3:3] (loss of fluoromethane): broken C1–C3, S2–H4; formed C3–H4; ΔE +116 ± 2 kJ/mol, Ea = 369 ± 2 kJ/mol

CS[N:3](N)[CH2:2][CH2:1]C → CS[NH:3]N.C[CH:1]=[CH2:2] (loss of propene): broken C1–H4, C2–N3; formed N3–H4; ΔE +84 ± 2 kJ/mol, Ea = 317 ± 2 kJ/mol

C[N:1]1C=C1OC#[C:2]F → C[N+:1]12C=C1O[C-]=[C:2]2F (ring closure (ring of 5)): formed N1–C2; ΔE +2 ± 2 kJ/mol, Ea = 73 ± 3 kJ/mol